Easiest reactions found, calculated (gas phase, no zero-point energy; ±0.8 kcal/mol)

{"reactant": "CCNN(CS)C(C)(N)CO", "reactions_kcal_mol": [{"product": "CCN[NH+](C[S-])C(C)(N)CO", "barrier": 32.2, "reaction_energy": 14.2, "type": "[1,3] hydrogen shift"}]}